Addition, calculated reaction energy (electronic energies, gas phase; relative to separate molecules; closed-shell steps only; machine-learned potential)

reaction energy in kcal/mol
CBC.CC(C)C#N → CBCC(=N)C(C)C: -4.5 ± 0.6
COC#N.P → CO/C=N/P: -26.4 ± 0.3
Cc1ccc(C#N)cc1.O → CC1=CC(O)C(=C=N)C=C1: +42.9 ± 0.7
CO.Cc1ccc(C#N)cc1 → COC1CC(C)=CC=C1C#N: +14.6 ± 0.8
C=C1CC1=S.NC1CC1(F)F → N[C@H]1[C@@H](CC2=C(S)C2)C1(F)F: -19.1 ± 0.8
Cl.N#Cc1ccc(C#N)cc1 → N#Cc1ccc(C(=N)Cl)cc1: -5.7 ± 0.8
CN(C)C#N.c1cc[nH]c1 → CN(C)C(=N)c1ccc[nH]1: -21.9 ± 0.7
N#CC(N)=O.[N-]=[N+]=N → N#CC(N)(O)N=[N+]=[N-]: +3.8 ± 0.6
C=CC#N.[SiH4] → C=C/C=N/[SiH3]: -22.7 ± 0.4
C=CC=C.CC(=O)CC#N → C=CCCN=C=CC(C)=O: +2.2 ± 0.7